Calculated reaction energies (electronic energies, gas phase; products apart; closed-shell steps only; ±0.6 kcal/mol)

reactant: CO/C(CO)=C(/O)N(S)OP
product: COC(CO)/C(O)=N/S.O=P
reaction energy: -38.9 kcal/mol

reactant: CO/C(CO)=C(/O)N(S)OP
product: COC(CO)([PH2]=O)/C(O)=N/S
reaction energy: -65.2 kcal/mol


reactant: C/C=C(\CBr)C(C)CN
product: Br.C=CC(=C)C(C)CN
reaction energy: 19.4 kcal/mol

reactant: C/C=C(\CBr)C(C)CN
product: C/C=C(\CC)CBr.C=N
reaction energy: 21.2 kcal/mol

reactant: C/C=C(\CBr)C(C)CN
product: C=C(C)/C(=C/C)CBr.N
reaction energy: 9.7 kcal/mol

reactant: C/C=C(\CBr)C(C)CN
product: C[C@H]1[C@@H](CBr)[C@@]1(C)CN
reaction energy: 5.8 kcal/mol


reactant: CCS[C@H](O)[C@@H](CC)N(C)N
product: CCC(C=O)N(C)N.CCS
reaction energy: 11.7 kcal/mol

reactant: CCS[C@H](O)[C@@H](CC)N(C)N
product: CCSC(O)/C(CC)=N/C.N
reaction energy: -18.2 kcal/mol

reactant: CCS[C@H](O)[C@@H](CC)N(C)N
product: CCCN(C)N.CCSC=O
reaction energy: 5.1 kcal/mol


reactant: CC1(C)CCC1(Cl)Cl
product: CC1(C)CC=C1Cl.Cl
reaction energy: 19.4 kcal/mol

reactant: CC1(C)CCC1(Cl)Cl
product: CC(C)(Cl)C1(Cl)CC1
reaction energy: 2.4 kcal/mol

reactant: CC1(C)CCC1(Cl)Cl
product: CC1(C)C[C@H](Cl)[C@@H]1Cl
reaction energy: 0.1 kcal/mol

reactant: CC1(C)CCC1(Cl)Cl
product: C=C(C)CCC(Cl)Cl
reaction energy: -0.6 kcal/mol